Substituent effects on [R]CC#N with methanethiolate (hydrogen transfer between molecules), computed (electronic energies, gas phase; relative to the pair in contact; products in contact; lowest routes found; machine-learned potential, ±0.6 kcal/mol)

R = 4-methylphenyl: C[S-].Cc1ccc(CC#N)cc1 → CS.Cc1ccc([CH-]C#N)cc1

| R | barrier (kcal/mol) | reaction energy (kcal/mol) |
|---|---|---|
| ethynyl | 5.7 | 2.1 |
| methylsulfinyl | 6.1 | -4.1 |
| trifluoromethyl | 6.8 | 4.7 |
| vinyl | 8.1 | 5.3 |
| propynyl | 8.2 | 6.3 |
| mercapto | 9.4 | 8.5 |
| difluoromethyl | 9.8 | 8.5 |
| phenyl | 10.9 | 7.9 |
| 4-methylphenyl | 11.8 | 6.8 |